Calculated relative energies of isomers, kcal/mol (electronic energies, gas phase; best shapes found)

CC1=NC(F)(Cl)C(C)=NO1 < C=C1NC(F)(Cl)C(C)=NO1 < C=C1NOC(C)=NC1(F)Cl
0.0, 17.4 ± 0.7, 17.5 ± 0.7

CN[C@@]1(COC)S[C@@H]1Cl < CNC(COC)C(=S)Cl < COC[C@@H]1N(C)[C@@]1(S)Cl
0.0, 1.8 ± 0.6, 17.6 ± 0.6

[OH+]=C1O[C@@H]2CCC[C@H]1C2 < [OH+]=C1O[C@@H]2CCCC[C@H]12 < O=C(O)C1C[CH+]CCC1 < O=C(O)C1[CH+]CCCC1
0.0, 22.5 ± 0.4, 28.8 ± 0.4, 35.5 ± 0.4

CCCC(C)OC=O < C[C@@H]1CCC[C@H](O)O1 < CC(O)CCCC=O
0.0, 2.9 ± 0.3, 13.4 ± 0.3

C[BH2-]/[O+]=C/CC(C)=O < C[BH2-]/[O+]=C/C=C/CO < C[BH2-]/[O+]=C/CC1CO1 < C[BH2-][OH+]/C=C\C1CO1
0.0, 11.5 ± 0.6, 27.6 ± 0.6, 31.8 ± 0.6

CC(=O)CC1=C(C)CCC1 < C[C@@H]1CC2=CCC[C@@]2(C)O1 < C[C@@H]1C=C2CCC[C@]2(C)O1 < C[C@@H]1C=C2CCC[C@@]2(C)O1
0.0, 8.7 ± 0.4, 9.7 ± 0.4, 10.2 ± 0.4

CC1(C)C#CCCCS1 < C=CC#CC(C)(C)SC < CSCC=C=C=C(C)C < CC=C=C1CC1(C)SC
0.0, 1.3 ± 0.6, 7.1 ± 0.6, 16.7 ± 0.6

C#C[C@@H]1SC(=C)O[C@H]1OC < COC=C=C=CCC(O)=S < C#C/C(=C\OC)SC(=C)O
0.0, 3.8 ± 0.7, 12.5 ± 0.7

C/C=C/C1=CCCC1 < CC/C=C1\C=CCC1 < C=CC=C1CCCC1 < C=CC1(/C=C/C)CC1
0.0, 2.0 ± 0.3, 3.4 ± 0.3, 29.4 ± 0.3

C[C+]1CCCCC1 < CC1C[CH+]CCC1 < [CH+]1CCCCCC1 < CC1[CH+]CCCC1 < CC1CC[CH+]CC1
0.0, 11.7 ± 0.3, 15.0 ± 0.3, 15.3 ± 0.3, 15.4 ± 0.3